Calculated barriers for different R in [R]C=N with cyclopentadiene (addition) (gas phase, no zero-point energy; relative to separate molecules; lowest routes found; ±0.7 kcal/mol)

R = mercapto: C1=CCC=C1.N=CS → N=C(S)C1C=CCC1

R,barrier / kcal/mol,reaction energy / kcal/mol
trifluoromethoxy,41.5,-24.8
mercapto,41.0,-24.1
chloromethyl,41.6,-23.7
carbamoyl,44.6,-24.7
acetoxy,42.6,-22.6
propargyl,42.2,-23.6
ethyl,42.7,-21.8